Isomers, calculated energies in kJ/mol (gas phase, no zero-point energy; best shapes found; ±3 kJ/mol)

isomer,energy
COC(C)(Cl)CC(N)=O,0
CC(C)(CC(N)=O)OCl,133
CC(C)(CC(=N)O)OCl,185
CC(C)(/C=C(\N)O)OCl,229